Calculated relative energies of isomers, kcal/mol (gas phase, electronic energies; best shapes found)

[N-]=[N+]=CC[SiH3]  0.0
N=N/C=C/[SiH3]  2.2 ± 0.3
N=N/C=C\[SiH3]  2.4 ± 0.3
C=C/N=N\[SiH3]  7.8 ± 0.3

---

C=C(C=O)C(=S)Cl  0.0
O=CC1=C(Cl)SC1  0.2 ± 0.5
O=CC(=C=S)CCl  0.5 ± 0.5
S=C(Cl)C1=COC1  18.1 ± 0.5
S=C=C1COC1Cl  27.4 ± 0.5
ClC1=C2COC2S1  49.9 ± 0.5

---

COC1(C#N)CCCOC1=O  0.0
CO[C@]12CC[C@H](OC1=O)C2=N  1.5 ± 0.8
C=CCC(C#N)(OC)C(=O)O  5.7 ± 0.8
COC(C#N)(C=O)CCC=O  17.7 ± 0.8
C=CCOC(=O)C(=C=N)OC  39.3 ± 0.8

---

COC(C=O)C(=S)CCBr  0.0
COC1(C(=S)CCBr)CO1  15.0 ± 0.7
COC12CO[S+]1[C-]2CCBr  49.7 ± 0.7

---

C/N=C(/O)C1(COC)CO1  0.0
C=N/C(O)=C(\COC)OC  0.7 ± 0.7
COCC1(OC)CN=C1O  2.1 ± 0.7

---

CC(C)C(C#N)CC(N)=S  0.0
CC(C)C1CC(=N)SC1=N  6.4 ± 0.7
CC(C)C(C#N)CC(=N)S  11.4 ± 0.7
CC(C)C(C#N)/C=C(/N)S  16.8 ± 0.7
C[C@H]1CN[C][C@@H]1CC(N)=S  35.1 ± 0.7